Computed reactions, easiest found (gas phase, no zero-point energy; relative to separate molecules; machine-learned potential, ±0.7 kcal/mol)

reaction, barrier, reaction energy (kcal/mol)
CC(=O)OC1C=CCC1.Cl>>C[C@@](O)(Cl)O[C@H]1C=CCC1,19.7,5.6
CC(=O)OC1C=CCC1.Cl>>CC(=O)O[C@@H]1CC[C@H](Cl)C1,35.9,-18.0
CC(=O)OC1C=CCC1.Cl>>CC(=O)O[C@@H]1CCC[C@H]1Cl,39.6,-18.0